Easiest reactions found, calculated (gas phase, no zero-point energy; relative to separate molecules; products apart, ions in contact; closed-shell steps only; from a machine-learned potential)

Reactant: NC(=S)C1(F)CCSS1
Product: F.N=C1SC12CCSS2
Barrier: 136 ± 3 kJ/mol
Reaction energy: 125 ± 3 kJ/mol

Reactant: NC(=S)C1(F)CCSS1
Product: N=C(S)C1(F)CCSS1
Barrier: 171 ± 3 kJ/mol
Reaction energy: 48 ± 3 kJ/mol


Reactant: CC[C@H]1CC2=C1NCC[C@H]2F
Product: C=C1/C(=C/CC)NCCC1F
Barrier: 159 ± 3 kJ/mol
Reaction energy: -24 ± 3 kJ/mol

Reactant: CC[C@H]1CC2=C1NCC[C@H]2F
Product: C=C[C@@H](F)[C@@H]1C[C@H](CC)C1=N
Barrier: 365 ± 3 kJ/mol
Reaction energy: 43 ± 3 kJ/mol

Reactant: CC[C@H]1CC2=C1NCC[C@H]2F
Product: C=NC1=C([C@@H](C)F)C[C@@H]1CC
Barrier: 453 ± 3 kJ/mol
Reaction energy: 62 ± 3 kJ/mol


Reactant: C#CO[C@]1(C)O[C@@H]1[C@@H]1CN1
Product: C=C1O[C@@H]1[C@@H]1CN1.C=C=O
Barrier: 166 ± 3 kJ/mol
Reaction energy: -19 ± 3 kJ/mol

Reactant: C#CO[C@]1(C)O[C@@H]1[C@@H]1CN1
Product: C#CO[C@H](C)C(=O)[C@@H]1CN1
Barrier: 246 ± 3 kJ/mol
Reaction energy: -87 ± 3 kJ/mol

Reactant: C#CO[C@]1(C)O[C@@H]1[C@@H]1CN1
Product: C#COC(=C)[C@H](O)[C@@H]1CN1
Barrier: 249 ± 3 kJ/mol
Reaction energy: -19 ± 3 kJ/mol

Reactant: C#CO[C@]1(C)O[C@@H]1[C@@H]1CN1
Product: C#CO[C@]1(C)O[C-]1[C@@H]1C[NH2+]1
Barrier: 279 ± 3 kJ/mol
Reaction energy: 253 ± 3 kJ/mol


Reactant: COC(C)(F)S/C=C\N
Product: C=C(F)OC.NCC=S
Barrier: 243 ± 3 kJ/mol
Reaction energy: 141 ± 3 kJ/mol

Reactant: COC(C)(F)S/C=C\N
Product: CC(=O)SC(C)C=N.F
Barrier: 276 ± 3 kJ/mol
Reaction energy: -45 ± 3 kJ/mol

Reactant: COC(C)(F)S/C=C\N
Product: COC(C)F.N=CC=S
Barrier: 281 ± 9 kJ/mol
Reaction energy: 97 ± 3 kJ/mol

Reactant: COC(C)(F)S/C=C\N
Product: C=C(F)S/C=C\N.CO
Barrier: 320 ± 3 kJ/mol
Reaction energy: 118 ± 3 kJ/mol

Reactant: COC(C)(F)S/C=C\N
Product: COC(C)(F)SCC=N
Barrier: 346 ± 3 kJ/mol
Reaction energy: 17 ± 3 kJ/mol


Reactant: C#CNOC=O.CC1(C)CSN1
Product: CC1(C)CSC(C#N)N1.O=CO
Barrier: 176 ± 9 kJ/mol
Reaction energy: -462 ± 4 kJ/mol


Reactant: C=C(O)C(N)=O.S=C1NCSS1
Product: NC(=O)C(=O)CC1(S)NCSS1
Barrier: 111 ± 4 kJ/mol
Reaction energy: -46 ± 4 kJ/mol

Reactant: C=C(O)C(N)=O.S=C1NCSS1
Product: NC(=O)C(O)CSC1=NCSS1
Barrier: 130 ± 4 kJ/mol
Reaction energy: -57 ± 4 kJ/mol


Reactant: N=C1C(N)=CC(F)=C1O
Product: N=C1C=C(F)C(O)=C1N
Barrier: 117 ± 3 kJ/mol
Reaction energy: -8 ± 3 kJ/mol

Reactant: N=C1C(N)=CC(F)=C1O
Product: NC1=C(N)C(=O)C(F)=C1
Barrier: 120 ± 9 kJ/mol
Reaction energy: -31 ± 3 kJ/mol

Reactant: N=C1C(N)=CC(F)=C1O
Product: N=C1C=C(F)C(O)C1=N
Barrier: 350 ± 3 kJ/mol
Reaction energy: -10 ± 3 kJ/mol


Reactant: CC(C=[N+](C)C)CN
Product: C/C=C/[NH+](C)C.C=N
Barrier: 138 ± 2 kJ/mol
Reaction energy: 74 ± 2 kJ/mol

Reactant: CC(C=[N+](C)C)CN
Product: CC(C=[NH2+])CN(C)C
Barrier: 177 ± 2 kJ/mol
Reaction energy: 69 ± 2 kJ/mol

Reactant: CC(C=[N+](C)C)CN
Product: CCC/[NH+]=C/N(C)C
Barrier: 429 ± 3 kJ/mol
Reaction energy: -49 ± 2 kJ/mol